Partners for ClCC1=CC1: lowest computed barriers found (electronic energies, gas phase; reactants and products apart; from a machine-learned potential, ±2 kJ/mol)

barrier and reaction energy in kJ/mol
furan → ClC[C@]12C[C@H]1[C@H]1C=C[C@@H]2O1   53   -133
1-methoxybutadiene → CO[C@H]1C=CC[C@@]2(CCl)C[C@@H]12   57   -286
hydroxylamine → C=C1CC1NO.Cl   85   -71
methanethiol → C[SH+]C1C[C-]1CCl   138   134
ethanol → CCOC1(CCl)CC1   156   -179
water → O[C@H]1C[C@@H]1CCl   178   -156